Loss of hydrogen fluoride, calculated (gas phase, electronic energies; products apart, ions in contact; machine-learned potential, ±0.6 kcal/mol)

barrier, reaction energy in kcal/mol
C[CH+]CC(F)(F)F>>C/C=C/[C+](F)F.F  34.4  -10.5
C[C@H](SN)[C@H](N)F>>C/C(=C\N)SN.F  44.9  +15.3
BOC#CO/C(=C\N)C(F)S>>BOC#CO/C(C=S)=C\N.F  36.8  +1.8
CC[C@H](C)CO[C@H](C)F>>C=COCC(C)CC.F  53.9  +20.6
OCC/C=[NH+]/[B-](F)(F)F>>F.OCC/C=N/B(F)F  48.5  +43.5
B[C@H]1C(=O)NC(=O)[C@@H]1F>>BC1=CC(=O)NC1=O.F  50.5  +4.7